Computed barriers for different R in [R]CS with 1,3-butadiene (addition) (gas phase, electronic energies; relative to separate molecules; lowest routes found)

R = cyano: C=CC=C.N#CCS → C/C=C\CC(S)C#N

barrier, reaction energy (kJ/mol)
R = fluoro, 226 ± 9, -103 ± 2
R = cyano, 190 ± 9, -97 ± 2
R = hydroxy, 213 ± 9, -101 ± 2
R = dimethylamino, 197 ± 9, -91 ± 3
R = carboxymethyl, 202 ± 9, -95 ± 3
R = H, 216 ± 9, -91 ± 2